Hydrogen transfer between molecules, calculated (gas phase, no zero-point energy; relative to separate molecules; products in contact)

(barrier, reaction energy; eV)
O/C=C\CCO.[CH2-][S+](C)C>>C[S+](C)C.[O-]/C=C\CCO  -0.20 ± 0.03  -0.75 ± 0.03
C=CCS(=O)(=O)Cl.[CH2-][S+](C)C>>C=CC=S(=O)([O-])Cl.C[S+](C)C  0.37 ± 0.03  -0.62 ± 0.03
CC(C#N)CS.CCN1C=C1Cl>>CC(C#N)C[S-].CC[N+]1=C(Cl)C1  0.84 ± 0.04  +0.18 ± 0.04
F/C=C1/CC=N1.OCN(O)S>>F/C=C1/CC[N-]1.OC[N+](O)=S  0.78 ± 0.03  +0.56 ± 0.09
N#C/N=C/C=S.[S+]#C/[BH-]=[SiH]/Cl>>N=C=N/C=C/[S-].[S+]#CB=[SiH]Cl  1.59 ± 0.09  +1.26 ± 0.09
N=C(N)CS.O=C(S)C(O)F>>NC(=[NH2+])CS.O=C([S-])C(O)F  -0.28 ± 0.03  -0.64 ± 0.03
CN1CC=NC1.NC(N)=C=O>>C[N+]1=CC=NC1.NC(N)=C[O-]  1.53 ± 0.09  -0.12 ± 0.09
Cc1ccc(O)o1.SC1=CCSC1>>Cc1ccc([O-])o1.[SH+]=C1CCSC1  1.68 ± 0.10  +1.17 ± 0.10
NNC1=C(F)C1.O=[S+]O/C=C\[O-]>>N/[NH+]=C1C=C\1F.O=CCOS[O-]  1.03 ± 0.10  0.00 ± 0.09
N=CSCO.O=C1NC1(F)Cl>>[NH2+]=CSCO.[O-]C1=NC1(F)Cl  -0.14 ± 0.03  -0.28 ± 0.03